Calculated reactions, lowest barriers found (gas phase, no zero-point energy; reactants and products apart; from a machine-learned potential)

From FC1=C(Cl)OC1.OC1=C2OC12
  OC1=CO[C@@]12[C@]1(F)CO[C@@]12Cl   energy change -67.2 ± 0.8 kcal/mol   activation energy 0.2 ± 0.8 kcal/mol


From CS[C@@](C#N)(SN)[C@H](C)S
  C=S.CC(S)C(=C=N)SN   energy change 49.5 ± 0.7 kcal/mol   activation energy 53.9 ± 0.7 kcal/mol
  CC=S.CSC(=C=N)SN   energy change 46.0 ± 0.7 kcal/mol   activation energy 55.4 ± 0.7 kcal/mol
  C=CS.CSC(=C=N)SN   energy change 48.7 ± 0.7 kcal/mol   activation energy 64.8 ± 0.7 kcal/mol
  CS[C@]1([C@H](C)S)SNC1=N   energy change 13.4 ± 0.7 kcal/mol   activation energy 78.4 ± 0.7 kcal/mol
  CC=S.CSC(C#N)SN   energy change 23.9 ± 0.7 kcal/mol   activation energy 79.8 ± 0.7 kcal/mol
  CS[C@H](C#N)[C@H](C)S.N=S   energy change 40.2 ± 2.1 kcal/mol   activation energy 96.1 ± 0.7 kcal/mol


From C=C=CCS(C)=O
  C=CC(=C)OSC   energy change -13.2 ± 0.5 kcal/mol   activation energy 22.8 ± 0.5 kcal/mol
  C=CC=C.C=S=O   energy change 3.3 ± 0.5 kcal/mol   activation energy 38.8 ± 0.6 kcal/mol
  C=[C-]/C=C/[S+](C)O   energy change 24.9 ± 0.5 kcal/mol   activation energy 49.2 ± 0.5 kcal/mol
  C=C=CC[S+]([CH2-])O   energy change 28.1 ± 0.5 kcal/mol   activation energy 50.9 ± 0.5 kcal/mol
  C#CC=C.CSO   energy change 19.8 ± 0.5 kcal/mol   activation energy 53.9 ± 0.5 kcal/mol